Computed reactions and their energies (gas phase, electronic energies; relative to separate molecules; products apart, ions in contact; closed-shell steps only)

[O-][C:2]([CH2:1]c1ccncc1)([F:3])[F:4] → [F-:3].[O+]#[C-:2].c1cc([CH2:1][F:4])ccn1 (fragmentation): broken C1–C2, C2–F3, C2–F4; formed C1–F4; ΔE = 50 ± 1 kcal/mol

---

C1C[C@@:2]([Br:1])([O:3][C@@H:4]2C[NH:5]2)O1 → C1C[C:2](=[O:3])O1.C1[CH:4]=[N:5]1.[BrH:1] (fragmentation): broken Br1–C2, O3–C4, N5–H6; formed Br1–H6; ΔE = 20 ± 1 kcal/mol

C1N[C@H]1O[C@@:2]1([Br:1])C[CH2:3][O:4]1 → C1NC1O[C:2](C[CH2:3][Br:1])=[O:4] (rearrangement): broken Br1–C2, C3–O4; formed Br1–C3; ΔE = -33 ± 1 kcal/mol

Br[C@:1]1(O[C@H]2CN2)[CH2:2][CH2:3][O:4]1 → Br[C:1](OC1CN1)=[O:4].[CH2:2]=[CH2:3] (retro-[2+2] cycloaddition): broken C1–C2, C3–O4; ΔE = -2 ± 1 kcal/mol

Br[C@:1]1(O[C@H]2CN2)[CH2:2][CH2:3][O:4]1 → Br[C:1](OC1CN1)=[CH2:2].[CH2:3]=[O:4] (retro-[2+2] cycloaddition): broken C1–O4, C2–C3; ΔE = 22 ± 1 kcal/mol

Br[C@:1]1(O[C@H]2CN2)[CH2:2]C[O:3]1 → Br/[C:1](OC1CN1)=[CH:2]/C[OH:3] (rearrangement): broken C1–O3, C2–H4; formed O3–H4; ΔE = -2 ± 1 kcal/mol

---

N[C:2]1(N=[CH2:1])C[O:3]1 → N[C:2]1=N[CH2:1][O:3]C1 ([1,3] shift of a group): broken C2–O3; formed C1–O3; ΔE = -32 ± 1 kcal/mol

C=N[C:1]1([NH2:2])C[O:3]1 → C=N[C:1](C[OH:3])=[NH:2] (rearrangement): broken C1–O3, N2–H4; formed O3–H4; ΔE = -16 ± 1 kcal/mol

N[C:2]1(N=[CH2:1])O[CH2:3]1 → N[C:2]1=N[CH2:1][CH2:3]O1 ([1,3] shift of a group): broken C2–C3; formed C1–C3; ΔE = -39 ± 1 kcal/mol

---

CC(C)(C)/C=C/[OH+:1][BH3-:2] → CC(C)(C)/C=C/[O:1][BH2:2].[H:3][H:4] (loss of hydrogen): broken O1–H3, B2–H4; formed H3–H4; ΔE = -14 ± 1 kcal/mol

CC(C)(C)/C=[CH:1]/[OH+:2][BH3-:3] → CC(C)(C)C=[CH2:1].[OH:2][BH2:3] (fragmentation): broken C1–O2, B3–H4; formed C1–H4; ΔE = -36 ± 1 kcal/mol

[BH3-][OH+:2]/C=[CH:1]/C(C)(C)C → [BH3-]/[O+:2]=C/[CH2:1]C(C)(C)C ([1,3] hydrogen shift): broken O2–H3; formed C1–H3; ΔE = -13 ± 1 kcal/mol

---

C[NH:1]C=[C:2]=C(N)[C:3](C)=[O:4] → C/[N:1]=C/[C:2]1=C(N)[C:3]1(C)[OH:4] (rearrangement): broken N1–H5; formed C2–C3, O4–H5; ΔE = 23 ± 1 kcal/mol

CNC=[C:1]=C(C(C)=O)[NH2:2] → CN/C=[CH:1]/C(C(C)=O)=[NH:2] ([1,3] hydrogen shift): broken N2–H3; formed C1–H3; ΔE = -16 ± 1 kcal/mol

CNC=[C:1]=C(C(C)=O)[NH2:2] → CN/C=[CH:1]\C(C(C)=O)=[NH:2] ([1,3] hydrogen shift): broken N2–H3; formed C1–H3; ΔE = -22 ± 1 kcal/mol

---

CCC1=[CH:3][N:4]1C.F/[CH:1]=[C:2]1/CC1S → CC/C([C@H:3]1[C@H:1](F)[C@@:2]12C[C@@H]2S)=[N:4]/C (two become one): broken C3–N4; formed C1–C3, C2–C3; ΔE = -75 ± 1 kcal/mol

---

C[C:2]1([BH2:1])N[CH2:3]1 → C[C:2]1=[NH+][CH2:3][BH2-:1]1 ([1,2] shift of a group): broken C2–C3; formed B1–C3; ΔE = -8 ± 1 kcal/mol

C[C:2]1([BH2:1])[CH2:3][NH:4]1 → C[C:2]([CH2:3][BH2:1])=[NH:4] (rearrangement): broken B1–C2, C3–N4; formed B1–C3; ΔE = -17 ± 1 kcal/mol

C1N[C:2]1([BH2:1])[CH3:3] → C1[NH+]=[C:2]1[CH2:3][BH3-:1] (rearrangement): broken B1–C2, C3–H4; formed B1–C3, B1–H4; ΔE = 34 ± 1 kcal/mol

C[C:2]1([BH2:1])C[NH:3]1 → C[CH:2]1C[N:3]1[BH2:1] (rearrangement): broken B1–C2, B1–H4, N3–H5; formed B1–N3, B1–H5, C2–H4; ΔE = -25 ± 1 kcal/mol

C1[C:2]([BH2:1])([CH3:3])[NH:4]1 → C1[C:2](=[CH2:3])[BH2-:1][NH2+:4]1 (rearrangement): broken C2–N4, C3–H5; formed B1–N4, N4–H5; ΔE = -15 ± 1 kcal/mol

---

FCO[C:2](Br)=[CH2:1].NC1CS[NH:3]1 → N[C@H]1CS[N:3]1[C@:2](Br)(OCF)[CH3:1] (addition): broken N3–H4; formed C1–H4, C2–N3; ΔE = -32 ± 1 kcal/mol

C1SNC1[NH2:2].FCOC(Br)=[CH2:1] → FCO[C-](Br)[CH2:1][NH2+:2]C1CSN1 (addition): formed C1–N2; ΔE = 35 ± 1 kcal/mol

---

O=[C:2]=NC1=NOCN1[CH3:1] → [O-]/[CH:2]=N/C1=NOC[N+]1=[CH2:1] ([1,5] hydrogen shift): broken C1–H3; formed C2–H3; ΔE = 42 ± 1 kcal/mol

CN1C(N=[C:2]=O)=NO[CH2:1]1 → C[n+]1c(/N=[CH:2]/[O-])no[cH:1]1 ([1,5] hydrogen shift): broken C1–H3; formed C2–H3; ΔE = 10 ± 1 kcal/mol

C1ON=C(N=[C:2]=[O:3])N1[CH3:1] → C1ON=C2N=[C:2]([OH:3])[CH2:1]N12 (rearrangement): broken C1–H4; formed C1–C2, O3–H4; ΔE = 2 ± 1 kcal/mol

O=C=NC1=N[O:4][CH2:3][N:2]1[CH3:1] → O=C=N/C(N=[O:4])=[N:2]/[CH2:3][CH3:1] (rearrangement): broken C1–N2, C3–O4; formed C1–C3; ΔE = 20 ± 2 kcal/mol

---

C[C@H]1[C@@H]2CC[C@@:2]1([CH2:3]Cl)[CH2:1]C2 → C[C@H]1[C@@H](C[CH3:1])CC/[C:2]1=[CH:3]\Cl (rearrangement): broken C1–C2, C3–H4; formed C1–H4; ΔE = 13 ± 1 kcal/mol

---

CO[C:1]#C[S:2][CH:3]1OC[CH2:4]1 → C1O[CH:3]=[CH:4]1.CO[CH:1]=C=[S:2] (fragmentation): broken S2–C3, C4–H5; formed C1–H5; ΔE = 17 ± 1 kcal/mol

COC#CS[CH:1]1[CH2:2][CH2:3][O:4]1 → COC#CS[CH:1]=[CH2:2].[CH2:3]=[O:4] (retro-[2+2] cycloaddition): broken C1–O4, C2–C3; ΔE = 12 ± 1 kcal/mol

COC#CS[CH:1]1[CH2:2][CH2:3][O:4]1 → COC#CS[CH:1]=[O:4].[CH2:2]=[CH2:3] (retro-[2+2] cycloaddition): broken C1–C2, C3–O4; ΔE = 3 ± 1 kcal/mol

CO[C:1]#C[S:2][CH:3]1C[CH2:4][O:5]1 → CO[C:1](=C=[S:2])[CH2:4]C[CH:3]=[O:5] (rearrangement): broken S2–C3, C4–O5; formed C1–C4; ΔE = -37 ± 1 kcal/mol

---

C[C@H]1NC[C@H](S)[C@H:1]([SH:2])[O:3]1 → C[C@@H](NC[C@H](S)[CH:1]=[S:2])[OH:3] (rearrangement): broken C1–O3, S2–H4; formed O3–H4; ΔE = 11 ± 1 kcal/mol

S[C@H]1C[NH:3][C@H:2]([CH3:1])O[C@H]1S → S[C@@H](C[NH2:3])[C@H](S)O[CH:2]=[CH2:1] (rearrangement): broken C1–H4, C2–N3; formed N3–H4; ΔE = 19 ± 1 kcal/mol

C[C@H]1NC[C@H:1](S)[C@H:2]([SH:3])O1 → CC(NC[CH2:1]S)O[CH:2]=[S:3] (rearrangement): broken C1–C2, S3–H4; formed C1–H4; ΔE = 6 ± 1 kcal/mol

C[C@H]1N[CH2:1][C@H:2]([SH:3])[C@H](S)O1 → C[C@H]1N[CH:1]=[CH:2][C@H](S)O1.[SH2:3] (loss of hydrogen sulfide): broken C1–H4, C2–S3; formed S3–H4; ΔE = 15 ± 1 kcal/mol